Hydrogen shift, calculated (gas phase, electronic energies; closed-shell steps only; ±0.02 eV)

reaction energy, barrier in eV
[SiH3]C1=NSCC1>>[SiH3]C1=CC[SH+][N-]1  1.77  2.36
CCN1CCC(=S)CO1>>CC[N+]1=CCC([S-])CO1  1.40  2.52
BC1=CNCN1>>[BH2-]=C1CNC=[NH+]1  0.41  2.74
CN1CCC(=O)C1=S>>C[NH+]1CC=C([O-])C1=S  2.18  3.39
O=C1NCCNN1>>O=C1NC[CH-]N[NH2+]1  3.40  3.45
C=C1NN(C)[C@](N)(F)[C@@H]1C>>C=C1[NH2+]N(C)C(N)(F)[C-]1C  2.22  3.52